Lowest calculated barriers found (gas phase, no zero-point energy; reactants and products apart; machine-learned potential, ±0.6 kcal/mol)

Start: C=CCC(=O)Cl.CCO
→ C=CCC(=O)OCC.Cl: Ea = 14 kcal/mol   ΔE = -13 kcal/mol
→ C=CCC(O)(Cl)OCC: Ea = 35 kcal/mol   ΔE = -7 kcal/mol
→ C=CCC(=O)C(C)O.Cl: Ea = 53 kcal/mol   ΔE = -4 kcal/mol
→ CCOCCCC(=O)Cl: Ea = 56 kcal/mol   ΔE = -18 kcal/mol